Calculated reactions (electronic energies, gas phase; closed-shell steps only; ±0.7 kcal/mol)

C[C@@]1(NC=N)C[C@@H:2]([BH2:1])[CH2:3]1 → CC1(NC=N)C[CH2:2][BH:1][CH2:3]1 (rearrangement): broken B1–H4, C2–C3; formed B1–C3, C2–H4; barrier 29.2 kcal/mol

B[C@@H:1]1[CH2:2][C@@:3](C)(NC=N)[CH2:4]1 → B[CH:1]=[CH2:4].C[C:3](NC=N)=[CH2:2] (retro-[2+2] cycloaddition): broken C1–C2, C3–C4; barrier 40.5 kcal/mol

B[C@H]1C[C@:2](C)([NH:3]C=N)[CH2:1]1 → BC(C/[C:2](C)=[N:3]\C=N)[CH3:1] (rearrangement): broken C1–C2, N3–H4; formed C1–H4; barrier 87.8 kcal/mol

N=[C:3]1C(F)(C[CH:4]=[O:5])C(=[CH2:1])[S:2]1 → N=[C:3]1[C@]2(F)C[C@@H:4]([CH2:1]C2=[S:2])[O:5]1 (rearrangement): broken S2–C3; formed C1–C4, C3–O5; barrier 55.4 kcal/mol

N=C1S[C:2](=[CH2:1])C1(F)[CH2:3]C=[O:4] → N=C1S[C@:2]2([CH3:1])[C@@]1(F)[CH:3]=C[O:4]2 (rearrangement): broken C3–H5; formed C1–H5, C2–O4; barrier 68.1 kcal/mol

C=C1SC(=[NH:1])C1(F)C[CH:2]=[O:3] → C=C1SC2=[N:1][C@@H:2]([OH:3])C[C@]12F (rearrangement): broken N1–H4; formed N1–C2, O3–H4; barrier 72.1 kcal/mol

C=[C:1]1[S:2][C:3](=N)[C:4]1(F)CC=O → C=[C:1]=[C:4](F)CC=O.N=[C:3]=[S:2] (retro-[2+2] cycloaddition): broken C1–S2, C3–C4; barrier 72.3 kcal/mol

C=C1S[C:1](=[NH:2])[C:3]1(F)CC=O → C=C(S[C:1]#[N:2])[CH:3](F)CC=O (rearrangement): broken C1–C3, N2–H4; formed C3–H4; barrier 86.4 kcal/mol

C/C(=C/C(CSCCl)=[CH2:1])[NH2:2] → CC(/C=C(/CSCCl)[CH3:1])=[NH:2] ([1,5] hydrogen shift): broken N2–H3; formed C1–H3; barrier 32.9 kcal/mol